Computed reactions and barriers (gas phase, no zero-point energy; reactants and products apart)

CC(=N)C(=[CH2:1])[SH:2].O=C(O)[CH:4]=[O:3] → CC(=N)C([CH2:1][CH:4](C(=O)O)[OH:3])=[S:2] (addition): broken S2-H5; formed C1-C4, H5-O3; reaction energy -22 ± 1 kcal/mol, barrier 20 ± 1 kcal/mol

CC(=N)C(=[CH2:1])[SH:2].O=C[C:3](O)=[O:4] → CC(=N)C([CH2:1][C:3](O)(C=O)[OH:4])=[S:2] (addition): broken S2-H5; formed C1-C3, H5-O4; reaction energy -5 ± 1 kcal/mol, barrier 27 ± 1 kcal/mol

CC(=N)[C:2](S)=[CH2:1].O=CC(=[O:3])[OH:4] → CC(=N)[C:2](S)([CH3:1])[O:3]C(C=O)=[O:4] (addition): broken O4-H5; formed C1-H5, C2-O3; reaction energy -10 ± 1 kcal/mol, barrier 29 ± 1 kcal/mol

C=C(C(C)=N)[SH:1].O=C(O)[CH:3]=[O:2] → C=C(C(C)=N)[S:1][CH:3](C(=O)O)[OH:2] (addition): broken S1-H4; formed S1-C3, H4-O2; reaction energy -19 ± 1 kcal/mol, barrier 37 ± 1 kcal/mol

O=[NH+:2]C1=[C:1]=C=C([O-])C1 → O=[N+:2]=C1CC([O-])=C=[CH:1]1 ([1,3] hydrogen shift): broken N2-H3; formed C1-H3; reaction energy -22 ± 2 kcal/mol, barrier 50 ± 2 kcal/mol

O=[NH+][C:2]1=C=C=C([O-])[CH2:1]1 → O=[NH+][CH:2]1C#CC([O-])=[CH:1]1 ([1,5] hydrogen shift): broken C1-H3; formed C2-H3; reaction energy +38 ± 2 kcal/mol, barrier 62 ± 2 kcal/mol

C=C(OC)C1=C(C)[CH2:1][O:2]1 → C=C(OC)C(C(C)=[CH2:1])=[O:2] (ring opening): broken C1-O2; reaction energy -23 ± 1 kcal/mol, barrier 29 ± 1 kcal/mol

COC(C1=C([CH3:2])CO1)=[CH2:1] → CO/C(=C1\OCC1=[CH2:2])[CH3:1] ([1,5] hydrogen shift): broken C2-H3; formed C1-H3; reaction energy +2 ± 1 kcal/mol, barrier 46 ± 1 kcal/mol

C=C(OC)[C:1]1=[C:2](C)[CH2:3][O:4]1 → C=C(OC)[C:1]#[C:2]C.[CH2:3]=[O:4] (retro-[2+2] cycloaddition): broken C1-O4, C2-C3; reaction energy +22 ± 1 kcal/mol, barrier 73 ± 2 kcal/mol

COC(C1=C(C)[CH2:2]O1)=[CH2:1] → CO/C(=C1/O[CH:2]=C1C)[CH3:1] ([1,5] hydrogen shift): broken C2-H3; formed C1-H3; reaction energy +7 ± 1 kcal/mol, barrier 74 ± 1 kcal/mol

CC1=C([C:2](=[CH2:1])[O:3]C)OC1 → CC1=C([C:2]#[CH:1])OC1.C[OH:3] (loss of methanol): broken C1-H4, C2-O3; formed O3-H4; reaction energy +37 ± 1 kcal/mol, barrier 82 ± 1 kcal/mol